Calculated reaction energies (gas phase, electronic energies; products apart; machine-learned potential, ±0.6 kcal/mol)

reaction, reaction energy (kcal/mol)
C=CCCC1(O)N=C1C>>C=CCCC(=O)C(C)=N  -28.8
C=CCCC1(O)N=C1C>>C=CCCC(=O)/N=C/C  -29.9
C=CCCC1(O)N=C1C>>CC1=N[C@@]12CC[C@@H](C)O2  -13.4
C=CCCC1(O)N=C1C>>C.C=CCCC(=O)C#N  -16.6
C=CCCC1(O)N=C1C>>C=CCCC1=NC1=C.O  26.9
C=CCCC1(O)N=C1C>>C=CC/C=C1N=C\1C.O  26.9